Calculated relative energies of isomers, kcal/mol (gas phase, electronic energies; best shapes found)

| isomer | energy |
|---|---|
| C#CC1=CCCC1C | 0.0 |
| C#CC1=C[C@@H](C)[C@@H]1C | 22.9 ± 0.3 |
| C=C=C[C@H]1C[C@H]1C=C | 27.1 ± 0.3 |
| C#C[C@H]1[C@@H](C)[C@@H]2C[C@H]12 | 33.0 ± 0.3 |

---

| isomer | energy |
|---|---|
| C/C(O)=C1\C(=O)[C@H](F)[C@H]1C | 0.0 |
| CC(=O)/C=C1/O[C@H](C)[C@H]1F | 5.6 ± 0.7 |
| C=C(O)C#C[C@H](F)[C@@H](C)O | 28.3 ± 0.7 |
| CC(O)=C=C1O[C@H](C)[C@H]1F | 33.2 ± 0.7 |

---

| isomer | energy |
|---|---|
| FC/N=C/C#CCCl | 0.0 |
| C#C/C(CCl)=N\CF | 2.9 ± 0.6 |
| C#C/C(CCl)=N/CF | 4.3 ± 0.6 |
| FC[N+]12C=C1[C-]2CCl | 90.4 ± 0.6 |

---

| isomer | energy |
|---|---|
| O=C(Cl)C#CCCCBr | 0.0 |
| O=C=C(Cl)/C=C\CCBr | 2.5 ± 0.6 |
| OC(Cl)=C=C=CCCBr | 24.9 ± 0.6 |
| ClC1(Br)C#CCCCO1 | 35.8 ± 0.6 |

---

| isomer | energy |
|---|---|
| N#CC1C=CCC1=O | 0.0 |
| N#C/C=C/C=C\C=O | 14.8 ± 0.6 |
| N#CC/C=C\C=C=O | 16.7 ± 0.6 |
| N#CC1C=CC=CO1 | 17.2 ± 0.6 |
| N#C[C@H]1[C@@H]2C=CO[C@H]12 | 24.8 ± 0.6 |
| N#C[C@H]1C=C[C@H]1C=O | 29.5 ± 0.6 |

---

| isomer | energy |
|---|---|
| C[C@]1(C=N)S[C@H](F)OC1=O | 0.0 |
| CC(C=N)(SC=O)C(=O)F | 2.7 ± 0.7 |
| C/C(=C/N)C(=O)OC(F)=S | 2.8 ± 0.7 |
| C=C(C=N)C(=O)OC(F)S | 16.7 ± 0.7 |
| C[C@@]12C=N[C@]1(O)O[C@@H](F)S2 | 24.2 ± 0.7 |
| C[C@@]1(S[C@@H](O)F)C=NC1=O | 27.8 ± 0.7 |